Computed reactant, transition state and product (electronic energies, gas phase; ±2 kJ/mol)

C=CCC(N)/N=C/[SiH3] → C=CCC([SiH3])/N=C/N ([3,3] sigmatropic shift)

20
reactant, positions in Å
C 0.89 -0.24 -2.69
C 0.21 0.73 -2.10
C -1.02 0.50 -1.26
C -0.85 0.89 0.21
N -0.46 2.28 0.33
N 0.14 0.01 0.83
C -0.29 -0.85 1.67
Si 0.93 -2.02 2.49
H 1.77 -0.03 -3.29
H 0.60 -1.28 -2.60
H 0.53 1.75 -2.22
H -1.84 1.11 -1.65
H -1.31 -0.55 -1.31
H -1.82 0.78 0.71
H 0.48 2.40 -0.03
H -0.43 2.55 1.30
H -1.36 -0.90 1.90
H 2.30 -1.56 2.22
H 0.67 -2.05 3.94
H 0.73 -3.38 1.96

20
transition state, 150 kJ/mol above the reactant
C 0.45 -1.12 -1.39
C 0.23 0.20 -1.73
C -1.00 0.82 -1.51
C -1.06 1.10 0.61
N -1.17 2.48 0.81
N 0.07 0.49 1.00
C 0.16 -0.82 0.83
Si 1.72 -1.66 1.39
H 1.44 -1.55 -1.50
H -0.37 -1.82 -1.39
H 1.10 0.83 -1.87
H -1.13 1.87 -1.77
H -1.89 0.21 -1.54
H -2.01 0.56 0.62
H -0.34 2.86 1.23
H -2.01 2.76 1.30
H -0.77 -1.40 0.72
H 2.89 -0.89 0.91
H 1.79 -1.76 2.86
H 1.76 -3.02 0.83

20
product, -46 kJ/mol relative to the reactant
C 0.40 -0.61 -1.19
C -0.45 0.39 -1.91
C -1.34 0.07 -2.86
C -0.35 1.34 1.53
N -0.09 2.58 2.05
N 0.53 0.68 0.89
C 0.13 -0.60 0.32
Si 1.11 -1.95 1.21
H 1.45 -0.38 -1.34
H 0.20 -1.61 -1.59
H -0.32 1.42 -1.62
H -1.93 0.83 -3.35
H -1.49 -0.95 -3.17
H -1.38 0.99 1.66
H 0.88 2.82 2.13
H -0.66 2.86 2.84
H -0.95 -0.79 0.48
H 2.55 -1.74 0.99
H 0.81 -1.91 2.65
H 0.73 -3.28 0.68

Changing bonds at start, saddle and product (Å; atoms numbered as listed): C3–C4 1.53, 2.14, 4.67; C1–C7 4.56, 2.27, 1.54


C=CC(C)(N)CN=C → C=NCC/C=C(\C)N ([3,3] sigmatropic shift)

20
reactant, positions in Å
C -0.86 1.56 1.39
C -0.85 0.27 1.04
C -0.62 -0.28 -0.34
C -0.79 0.75 -1.44
N -1.62 -1.33 -0.55
C 0.80 -0.89 -0.39
N 1.84 0.12 -0.31
C 2.60 0.07 0.70
H -1.03 1.85 2.41
H -0.72 2.35 0.66
H -1.00 -0.48 1.81
H -1.80 1.15 -1.41
H -0.63 0.28 -2.41
H -0.06 1.55 -1.34
H -1.53 -2.06 0.16
H -1.48 -1.78 -1.45
H 0.90 -1.64 0.40
H 0.91 -1.40 -1.35
H 3.38 0.82 0.81
H 2.52 -0.70 1.47

20
transition state, 118 kJ/mol above the reactant
C 0.06 1.26 1.32
C -0.74 0.17 0.97
C -0.83 -0.31 -0.36
C -0.94 0.67 -1.50
N -1.67 -1.44 -0.55
C 0.98 -0.90 -0.50
N 1.76 0.18 -0.30
C 1.85 0.55 0.98
H 0.12 1.52 2.37
H 0.13 2.10 0.65
H -1.01 -0.53 1.76
H -1.94 1.11 -1.51
H -0.79 0.16 -2.45
H -0.19 1.45 -1.42
H -1.55 -2.14 0.16
H -1.52 -1.87 -1.46
H 0.96 -1.69 0.26
H 0.94 -1.28 -1.51
H 2.46 1.42 1.19
H 1.86 -0.21 1.76

20
product, -27 kJ/mol relative to the reactant
C 0.33 1.08 1.16
C -0.73 0.05 0.93
C -1.43 -0.14 -0.19
C -1.25 0.64 -1.46
N -2.48 -1.07 -0.27
C 2.16 -0.99 -0.68
N 2.04 0.24 -0.37
C 1.75 0.52 1.03
H 0.23 1.49 2.17
H 0.22 1.92 0.47
H -0.94 -0.61 1.77
H -2.16 1.22 -1.67
H -1.10 -0.04 -2.30
H -0.40 1.31 -1.41
H -2.49 -1.74 0.48
H -2.55 -1.53 -1.16
H 2.08 -1.80 0.04
H 2.35 -1.25 -1.72
H 2.47 1.28 1.36
H 1.86 -0.37 1.66

Bond lengths, start to saddle to product (Å; atoms in order): C3–C6 1.55, 1.91, 3.72; C1–C8 3.83, 1.96, 1.53


CC1NCCC1=N → C[C@]12NCC[C@H]1N2

17
reactant, positions in Å
C 1.70 0.38 -1.05
C 0.25 0.25 -0.63
N -0.24 -1.12 -0.71
C -1.45 -1.17 0.12
C -1.00 -0.42 1.37
C -0.01 0.59 0.83
N 0.47 1.53 1.53
H 1.81 0.13 -2.11
H 2.06 1.40 -0.91
H 2.32 -0.30 -0.47
H -0.36 0.94 -1.22
H -0.43 -1.40 -1.67
H -1.74 -2.19 0.31
H -2.29 -0.64 -0.34
H -1.80 0.06 1.92
H -0.47 -1.10 2.05
H 1.13 2.08 0.98

17
transition state, 258 kJ/mol above the reactant
C 1.69 0.36 -1.19
C 0.47 -0.05 -0.49
N -0.30 -1.06 -0.84
C -1.49 -1.16 0.01
C -1.07 -0.37 1.25
C -0.04 0.64 0.72
N 0.68 1.31 1.67
H 1.84 -0.14 -2.15
H 1.69 1.44 -1.33
H 2.53 0.14 -0.52
H -0.65 1.32 -0.02
H -0.27 -1.46 -1.76
H -1.75 -2.20 0.19
H -2.32 -0.66 -0.51
H -1.91 0.12 1.74
H -0.56 -1.01 1.97
H 1.44 1.83 1.24

17
product, 68 kJ/mol relative to the reactant
C 1.31 0.76 -1.44
C 0.62 0.08 -0.30
N 0.12 -1.26 -0.54
C -1.24 -1.32 0.04
C -1.34 -0.21 1.10
C -0.24 0.75 0.69
N 1.11 0.26 1.08
H 0.66 0.75 -2.32
H 1.54 1.79 -1.19
H 2.23 0.24 -1.70
H -0.41 1.81 0.66
H 0.72 -1.91 -0.06
H -1.43 -2.32 0.44
H -1.96 -1.14 -0.75
H -2.32 0.27 1.10
H -1.15 -0.59 2.11
H 1.75 1.06 1.09

Changing bonds at start, saddle and product (Å; atoms numbered as listed): C2–H11 1.10, 1.84, 2.24; C2–N7 2.52, 2.56, 1.48; C6–H11 2.12, 1.18, 1.08